[R]C#N with phenol (addition): calculated barriers for 5 substituents R (gas phase, no zero-point energy; relative to separate molecules; closed-shell steps only; lowest routes found; ±0.7 kcal/mol)

R = amino: N#CN.Oc1ccccc1 → N/C=N/C1C=CC=CC1=O

| R | barrier relative to R = H (kcal/mol) | reaction energy (kcal/mol) |
|---|---|---|
| amino | -1.4 | 9.2 |
| H | 0.0 | 20.4 |
| methyl | 3.4 | 22.4 |
| ethyl | 2.7 | 22.2 |
| acetyl | -3.4 | 13.8 |
(R = H: 52.2 kcal/mol)